Ring closure (ring of 5), calculated (electronic energies, gas phase)

reaction energy, barrier in kJ/mol
CC=C=C(C)B(S)C=N | C/C=C1\[NH+]=C[B-](S)=C1C | -51 ± 3 | 89 ± 3
N#COC(Cl)=C=NC1=CC1 | ClC1=[O+][C-]=N/C1=N\C1=CC1 | 78 ± 9 | 149 ± 3
C#CNC(=C)SN | NSC1=[NH+][C-]=CC1 | 39 ± 2 | 153 ± 2
C=CC1=CC=C(O)C1=C | OC1=C2CCC=C2C=C1 | -52 ± 2 | 156 ± 2